Addition: 10 computed examples (gas phase, electronic energies; relative to separate molecules; closed-shell steps only; machine-learned potential)

reaction energy in kcal/mol
C#CC(=O)O.C=P | C=P/C=C/C(=O)O | -50.1 ± 0.5
C#CBr.O=CO | O=CO/C=C/Br | -32.3 ± 0.4
C#CO.O=CO | O=CO/C=C/O | -32.4 ± 0.2
C#CC(C)=O.C=CC=C | C#CC(=C)OC(C)C=C | -4.2 ± 0.4
C#CO.CCO | O[C]CCCO | -2.9 ± 0.2
C#CC(=O)O.Nc1ccccc1 | NC1=CC(C#CC(=O)O)C=CC1 | 6.7 ± 0.8
C#CC=C.O | C#CC(C)O | -11.2 ± 0.2
C#CCC=C.Oc1ccccc1 | C=CCC#CC1C=CCC=C1O | 9.1 ± 0.5
C#Cc1ccc(F)cc1.O | C#CC1=CC=C(F)CC1O | 19.1 ± 0.7
BO.C#Cc1ccc(OC)cc1 | BO[C@@H]1C=C(C#C)C=C[C@H]1OC | 24.5 ± 0.8